Calculated relative energies of isomers, kcal/mol (electronic energies, gas phase; best shapes found)

C=CN(CS)C(O)OC < C/C=[N+](\C[S-])C(O)OC < C/C=[N+](/C[S-])C(O)OC < C=C[NH+](C[S-])C(O)OC
0.0, 14.6 ± 0.6, 15.5 ± 0.6, 26.3 ± 0.6

CC/C(=C/C(C)=O)C(C)=C=S < CCC1=C(C)C(=S)/C1=C(\C)O < C/C=C(/C=C(\C)O)C(C)=C=S < CCC(=C=C(C)O)C(C)=C=S < CCC(/C=C(/C)O)=C1/CC1=S < C=C(O)C1=C(CC)C1(C)C=S
0.0, 0.7 ± 0.8, 7.5 ± 0.8, 19.0 ± 0.8, 24.1 ± 0.8, 30.7 ± 0.8

C/C=C(\C#N)C(C)N < CC(N)C1=CCC1=N < C=CC(=C=N)C(C)N < C=C[C@]1(C=N)N[C@H]1C < C=C[C@]1([C@@H](C)N)C=N1 < C/C=C1/C(=N)C1(C)N
0.0, 26.2 ± 0.6, 29.1 ± 0.6, 34.1 ± 0.6, 46.8 ± 0.6, 49.2 ± 0.6

CCCC1=NCCO1 < C/C=N\C(=O)CCC < CC/C=C1/NCCO1 < CCC/C=N/CC=O < CCCC(=O)N1CC1 < CCC=C=NCCO
0.0, 1.3 ± 0.6, 14.8 ± 0.6, 16.2 ± 0.6, 17.1 ± 0.6, 31.9 ± 0.6

CN(F)C1(C)CC=NC(=O)C1 < CN(F)[C@]1(C)CC(=O)N2C[C@H]21 < CN(F)[C@](C)(C=C=O)[C@@H]1CN1 < CN(F)[C@](C)(CC=O)[C@@H]1C=N1 < CN(F)C1(C)CC(=O)[NH+]2[CH-]C21
0.0, 17.2 ± 0.8, 39.8 ± 0.8, 51.3 ± 0.8, 63.8 ± 0.8

N=C1C=C(Cl)C(Cl)=N1 < Cl/C=C(Cl)/N=C1C=N\1 < ClC1=N[C]N=CC1Cl < ClC1=NC2=N[C@H]2[C@@H]1Cl
0.0, 55.3 ± 0.6, 59.6 ± 0.6, 61.6 ± 0.6

CC1(C)COCN1 < CO/C=N/C(C)C < COCN=C(C)C < C=NC(C)(C)OC < C=C(C)NCOC
0.0, 3.4 ± 0.5, 13.4 ± 0.5, 14.4 ± 0.5, 16.3 ± 0.5

O=C1CN([SiH3])CN1C=S < O=C(S)C1C=NCN1[SiH3] < C=NC(S)C(=O)/C=N/[SiH3] < O=C=CN([SiH3])C/N=C\S < C=NC[SH+][SiH2][N-]C=C=O
0.0, 9.6 ± 0.6, 36.0 ± 0.6, 43.0 ± 0.6, 76.2 ± 0.6

C=C(NC)/C(C)=N/S < C=C1C(C)NSN1C < C=C(NC)C(C)N=S < C=C([N-]C)C(C)[NH+]=S < C=C([N-]C)C(C)N=[SH+]
0.0, 5.3 ± 2.1, 20.9 ± 2.1, 36.7 ± 2.1, 53.8 ± 2.1

CC(=O)C(=C=O)C(F)Cl < O=C1CC(O)=C1C(F)Cl < OC1=CC(O)=C1C(F)Cl < O[C@]12C[C@]1(O)C2=C(F)Cl
0.0, 9.7 ± 0.6, 58.3 ± 0.6, 71.9 ± 0.6